Computed barriers and reaction energies (gas phase, no zero-point energy; relative to separate molecules; machine-learned potential)

reactant: CSC(C)[N:2]=[CH2:1].O=C(P)[C:3]1=NC1=[S:4]
product: CS[C@@H](C)[N:2]1[CH2:1][C@@:3]2(C(=O)P)N=C2[S:4]1
bonds: formed C1–C3, N2–S4
barrier: 115 ± 9 kJ/mol
reaction energy: -50 ± 4 kJ/mol